Isomers, calculated energies in kcal/mol (gas phase, no zero-point energy; best shapes found; ±0.7 kcal/mol)

C[C@@H]1C[C@H](C=O)S[C@]1(F)Br < CC1=C(F)S[C@H](O)[C@H]1CBr < C[C@@]12C[C@@H]1[C@@H](O)S[C@]2(F)Br < C[C@@]1([C@](F)(S)Br)C[C@@H]1C=O < CC12CC1C(O)[S+](Br)[C-]2F
0, 5, 10, 24, 37

CC(=O)CCC(=O)OC(C)CB(O)O < C=C(O)CCC(=O)OC(C)CB(O)O < CC(=O)C/C=C(/O)OC(C)CB(O)O
0, 16, 31